Calculated reaction energies (gas phase, electronic energies; products apart; from a machine-learned potential, ±0.8 kcal/mol)

# CC(N)(O)B(O)O

| product | reaction energy (kcal/mol) | kind |
|---|---|---|
| CC(=[NH2+])[B-](O)(O)O | -0.5 | [1,2] shift of a group |
| CC(=O)B(O)O.N | 8.9 | loss of ammonia |
| CC(=N)B(O)O.O | 8.8 | loss of water |
| [CH2-]C([NH3+])(O)B(O)O | 62.4 | [1,3] hydrogen shift |

# CC(=O)C[C@](N)(O)C[C@H]1CO1

| product | reaction energy (kcal/mol) | kind |
|---|---|---|
| C=C(C)O.NC(=O)CC1CO1 | 11.9 |  |
| CC(=O)CC(=O)CC1CO1.N | 13.4 | loss of ammonia |
| CC(=O)CC(=N)CC1CO1.O | 16.3 | loss of water |
| CC(C)=O.NC(=O)CC1CO1 | 0.8 | loss of acetone |
| CC(=O)CC(N)(O)/C=C\CO | -8.8 |  |
| CC(=O)CC(N)(O)CCC=O | -20.9 |  |
| CC(=O)/C=C(\O)CC1CO1.N | 9.4 | loss of ammonia |
| CC(=O)CC(N)=O.CC1CO1 | 1.2 |  |

# C=CC(N)(O)Cc1ccncc1

| product | reaction energy (kcal/mol) | kind |
|---|---|---|
| C=CC(=O)Cc1ccncc1.N | 7.9 | loss of ammonia |
| C=C1C=CN=CC1C/C=C(/N)O | 26.6 | [3,3] sigmatropic shift |
| C=C1C=CN=CC1.C=CC(=N)O | 39.6 |  |
| C=C[C@]1(O)C[C@@]2(C=CN=CC2)N1 | 39.6 |  |